Isomers by computed energy, kJ/mol (electronic energies, gas phase; best shapes found; from a machine-learned potential, ±3 kJ/mol)

COC(=O)c1cnc[nH]1  0
COC(=O)C1=NCN=C1  95
COC(=O)C1C=NC=N1  109
CO/C(O)=C1\C=NC=N1  110

Clc1ccc(-c2cnc[nH]2)cc1  0
Clc1ccc(C2=NCN=C2)cc1  59
ClC1=C[C@H]2C(=C3NC=N[C@@H]32)C=C1  327

C[C@]1(F)C(F)=C(S)[C@H]1N  0
C[C@@]1(F)[C@H](N)C(=S)[C@H]1F  4
C[C@](F)(CF)[C@@H]1NC1=S  40
C[C@@]1(F)[CH-][NH+]=C(S)[C@H]1F  48
C[C@](F)(CF)[C@@H]1N=C1S  53
C[C@]1(F)[C@H](F)[C@@]2(S)N[C@@H]12  61

CC1=C([SiH2]Cl)CCC1  0
[SiH3]C1=C(CCl)CCC1  166
[SiH3]C1(CCl)C=CCC1  182